Calculated reaction path (gas phase, electronic energies; machine-learned potential, ±0.03 eV)

C=C(C)O[C@@]1(C)CC2=N[C@@H]2C1 → CC(C)=O.CC1=CC2=NC2C1 (loss of acetone)

24
reactant, positions in Å
C -2.0 0.5 1.9
C -0.7 0.6 1.5
C 0.5 0.5 2.4
O -0.5 0.9 0.2
C 0.4 0.1 -0.7
C 1.8 0.5 -0.5
C 0.1 -1.4 -0.4
C -0.7 -1.7 -1.5
N -0.5 -2.0 -2.8
C -1.2 -0.6 -2.3
C -0.1 0.4 -2.1
H -2.8 0.6 1.2
H -2.2 0.4 3.0
H 1.1 1.3 2.3
H 1.1 -0.4 2.2
H 0.1 0.4 3.4
H 2.4 -0.0 -1.3
H 2.2 0.3 0.5
H 1.9 1.6 -0.7
H -0.4 -1.5 0.6
H 1.1 -2.0 -0.4
H -2.2 -0.4 -2.6
H -0.5 1.5 -2.1
H 0.7 0.3 -2.8

24
transition state, 1.75 eV above the reactant
C -1.5 -0.2 1.5
C -0.6 0.8 1.4
C 0.4 1.1 2.6
O -0.3 1.3 0.3
C 0.6 -0.1 -0.9
C 2.0 0.3 -0.6
C 0.0 -1.4 -0.4
C -1.0 -1.6 -1.4
N -1.1 -2.0 -2.6
C -1.4 -0.5 -2.2
C -0.1 0.4 -2.2
H -2.3 -0.2 0.8
H -1.7 -0.6 2.5
H 0.8 2.1 2.5
H 1.3 0.4 2.5
H -0.1 0.9 3.6
H 2.6 -0.2 -1.4
H 2.3 -0.1 0.3
H 2.1 1.3 -0.7
H -0.7 -1.0 0.7
H 0.7 -2.1 0.0
H -2.4 -0.2 -2.3
H -0.3 1.4 -2.1
H 0.5 0.1 -3.0

24
product, -0.02 eV relative to the reactant
C -2.0 0.1 1.4
C -0.9 1.1 1.3
C 0.2 1.0 2.3
O -0.9 1.9 0.3
C 1.0 -0.5 -1.0
C 2.3 0.2 -0.6
C 0.6 -1.6 -0.5
C -0.6 -1.9 -1.4
N -0.8 -2.3 -2.6
C -1.1 -0.8 -2.1
C 0.2 0.1 -2.1
H -2.7 0.2 0.6
H -2.6 0.3 2.3
H 0.9 1.8 2.1
H 0.7 0.1 2.3
H -0.3 1.1 3.3
H 3.0 0.3 -1.4
H 2.8 -0.3 0.2
H 2.1 1.2 -0.2
H -1.6 -0.9 1.5
H 1.0 -2.3 0.2
H -2.1 -0.4 -2.1
H -0.1 1.2 -1.9
H 0.7 0.0 -3.0

Bond lengths, start to saddle to product (Å; atoms in order): O4-C5 1.44, 2.03, 3.29; C7-H20 1.09, 1.35, 3.06; C1-H20 2.92, 1.43, 1.09


N=C(F)C1=CCCS1 → FC1=C2SCCC2N1 (ring closure (ring of 4))

14
reactant, positions in Å
N -0.5 -3.0 0.5
C 0.4 -2.2 0.4
F 1.6 -2.6 0.7
C 0.4 -0.7 0.2
C -0.6 -0.1 -0.6
C -0.3 1.4 -0.7
C 0.6 1.8 0.4
S 1.6 0.3 0.8
H -1.4 -2.6 0.3
H -1.3 -0.6 -1.1
H -1.2 2.0 -0.8
H 0.2 1.6 -1.7
H 1.3 2.6 0.2
H -0.0 2.0 1.3

14
transition state, 2.76 eV above the reactant
N -0.9 -2.1 0.2
C 0.4 -1.9 0.5
F 1.0 -3.0 1.1
C 0.9 -0.8 0.0
C -0.2 -0.4 -0.8
C -0.4 1.1 -0.6
C 0.6 1.6 0.4
S 2.0 0.5 0.4
H -1.5 -1.4 0.7
H -0.4 -0.9 -1.7
H -1.5 1.3 -0.3
H -0.3 1.6 -1.6
H 0.9 2.6 0.2
H 0.1 1.6 1.4

14
product, 1.73 eV relative to the reactant
N -0.9 -1.7 -0.1
C 0.3 -1.7 0.6
F 0.5 -2.6 1.6
C 1.1 -0.8 -0.1
C -0.2 -0.5 -0.9
C -0.5 1.0 -0.5
C 0.6 1.5 0.4
S 2.1 0.5 0.2
H -1.7 -1.4 0.4
H -0.1 -0.7 -1.9
H -1.5 1.1 -0.1
H -0.5 1.5 -1.4
H 0.9 2.5 0.3
H 0.3 1.4 1.5

Bond lengths, start to saddle to product (Å; atoms in order): N1-C5 3.11, 2.07, 1.52